Lowest calculated barriers found (gas phase, no zero-point energy; products apart; closed-shell steps only; machine-learned potential)

{"reactant": "C=CC(CO)SSO", "reactions_kcal_mol": [{"product": "OC/C=C\\CSSO", "reaction_energy": 1, "barrier": 41, "error": 1, "type": "[1,3] shift of a group"}, {"product": "C/C=C/SSO.C=O", "reaction_energy": 20, "barrier": 47, "error": 1, "type": "loss of formaldehyde"}, {"product": "C/C=C/CO.O=S=S", "reaction_energy": 11, "barrier": 48, "error": 1}, {"product": "C/C=C\\CO.O=S=S", "reaction_energy": 13, "barrier": 51, "error": 1}, {"product": "OCC1CCOSS1", "reaction_energy": -7, "barrier": 67, "error": 1}, {"product": "C[C@@H]1OC[C@H]1SSO", "reaction_energy": 8, "barrier": 72, "error": 1}, {"product": "OSSC1CCOC1", "reaction_energy": -6, "barrier": 76, "error": 1}, {"product": "C=CCSSO.C=O", "reaction_energy": 21, "barrier": 100, "error": 1, "type": "loss of formaldehyde"}]}

{"reactant": "CC1=C(Cl)C1(C)N=S", "reactions_kcal_mol": [{"product": "Cc1nsc(C)c1Cl", "reaction_energy": -89, "barrier": 17, "error": 2, "type": "[1,3] shift of a group"}, {"product": "C=C=C(Cl)/C(C)=N/S", "reaction_energy": -29, "barrier": 25, "error": 2}, {"product": "C[C@]12N3S[C@@]1(Cl)[C@@]32C", "reaction_energy": 5, "barrier": 37, "error": 2}, {"product": "C=C1[C@@]2(C)N(S)[C@@]12Cl", "reaction_energy": 10, "barrier": 38, "error": 2}]}

{"reactant": "CCC(C)(CC)CCCO", "reactions_kcal_mol": [{"product": "C=CCC(C)(CC)CC.O", "reaction_energy": 10, "barrier": 71, "error": 1, "type": "loss of water"}, {"product": "C.CCC(=CCCO)CC", "reaction_energy": 16, "barrier": 114, "error": 1, "type": "loss of methane"}]}